Partners for CC(=O)NC1CC1: lowest calculated barriers found (gas phase, electronic energies; relative to separate molecules; closed-shell steps only; ±3 kJ/mol)

| partner | products | barrier (kJ/mol) | reaction energy (kJ/mol) |
|---|---|---|---|
| methylamine | CNC(C)(O)NC1CC1 | 177 | 18 |
| methyl vinyl ether | COC(C)O/C(C)=N\C1CC1 | 173 | -16 |
| formic acid | CC(O)(NC1CC1)OC=O | 43 | 11 |
| hydrogen bromide | CC(O)(Br)NC1CC1 | 30 | 2 |
| phosphaethene | C=C(NC1CC1)OPC | 116 | -42 |
| trimethylphosphine | CP(C)CC(C)(O)NC1CC1 | 296 | 15 |